Calculated reactions and barriers (gas phase, electronic energies; relative to separate molecules; ±0.03 eV)

CO[C:1](OCBr)=[O:2].[N+](=[NH:3])=[N-:4] → CO[C:1](OCBr)([OH:2])[N:4]=[N+]=[N-:3] (addition): broken N3–H5; formed C1–N4, O2–H5; Ea = 1.47 eV, ΔE = 0.28 eV

CO[C:1](OCBr)=[O:2].[N+](=[NH:3])=[N-:4] → CO[C:1]1(OCBr)[O:2][N:4]=N[NH:3]1 ([3+2] cycloaddition): formed C1–N3, O2–N4; Ea = 1.77 eV, ΔE = 0.99 eV

CO[C:1](OCBr)=[O:2].[N+](=[NH:3])=[N-:4] → CO[C:1]1(OCBr)[O:2][NH:3]N=[N:4]1 ([3+2] cycloaddition): formed C1–N4, O2–N3; Ea = 2.59 eV, ΔE = 1.76 eV

COC(=O)O[CH2:1][Br:2].N=[N+]=[N-:3] → COC(=O)O[CH2:1][N:3](N=N)[Br:2] (two become one): broken C1–Br2; formed C1–N3, Br2–N3; Ea = 2.72 eV, ΔE = 0.51 eV